Calculated relative energies of isomers, kcal/mol (electronic energies, gas phase; best shapes found; from a machine-learned potential, ±0.6 kcal/mol)

NCN(S)C1=CCSC1 < C=C/C(=C\S)N(S)CN < C=C(CC=S)N(S)CN
0, 19, 20

C/C=C/C=C(\Cl)CBOC < COBC[C@@]1(Cl)C=C[C@@H]1C < CC/C=C/C1(Cl)CB1OC
0, 12, 22

O=C1OCN[C@@H]2O[C@]12Br < O=C=C(Br)C1NCOO1 < C=NC(OO)C(Br)=C=O
0, 66, 78

NB1CCOCC1 < CC1OCCB1N < C=CB(N)CCO < C=COCCBN < CCOCCB=N < CCOCC=BN
0, 4, 11, 24, 27, 48

C[C@@]12C=CC[C@@H](C1)N=C2 < CC1(C=N)C=CCC=C1 < C[C@@]1(C=N)[C@@H]2C=CC[C@@H]21
0, 10, 20

CC1=NC(C)(C)[C@@H](C)[C@@H]1O < C=C1NC(C)(C)[C@@H](C)[C@@H]1O < C/C=N/C(C)(C)C(C)C=O < CC(=N)C(O)C(C)=C(C)C < CC/C(O)=C(/C)N=C(C)C < C[C@H]1[C@@H]2O[C@]2(C)NC1(C)C < CCC(C)(C)/N=C(/C)C=O < C=C=NC(C)(C)C(C)CO
0, 7, 16, 17, 18, 19, 20, 33